Calculated reactions, lowest barriers found (gas phase, no zero-point energy; reactants and products apart; closed-shell steps only)

CC1(C)CC(O)C=C1[SiH3]

| product | barrier (kcal/mol) | reaction energy (kcal/mol) |
|---|---|---|
| CC1(C)C[C@H]2O[C@H]2[C@@H]1[SiH3] | 71.1 ± 0.6 | 15.9 ± 0.6 |
| C=C([SiH3])C(C)(C)CC=O | 74.8 ± 2.1 | 12.7 ± 0.6 |
| C.CC1=C([SiH3])C=C(O)C1 | 76.6 ± 0.6 | 13.9 ± 0.6 |
| CC(C)(C)/C([SiH3])=C\C=O | 86.7 ± 0.7 | 12.6 ± 0.6 |

C=C(OC)OCCCl

| product | barrier (kcal/mol) | reaction energy (kcal/mol) |
|---|---|---|
| C=CCl.COC(C)=O | 42.4 ± 0.6 | -11.1 ± 0.6 |
| C=COC(=C)OC.Cl | 66.2 ± 0.6 | 18.7 ± 0.6 |
| COC1(Cl)CCCO1 | 70.6 ± 0.6 | -21.1 ± 0.6 |
| C=C(O)OC.C=CCl | 71.5 ± 0.6 | 15.0 ± 0.6 |

C/C(=C(/O)F)C(C)CO

| product | barrier (kcal/mol) | reaction energy (kcal/mol) |
|---|---|---|
| CC(=C=O)C(C)CO.F | 48.0 ± 0.6 | 8.2 ± 0.6 |
| C[C@H]1CO[C@](O)(F)[C@H]1C | 65.3 ± 0.6 | -25.3 ± 0.6 |
| C=O.CC/C(C)=C(\O)F | 90.7 ± 0.6 | 19.2 ± 0.6 |

C[C@]12CCN=C(C=O)[C@H]1C2

| product | barrier (kcal/mol) | reaction energy (kcal/mol) |
|---|---|---|
| CC1(C)C=C(C=O)N=CC1 | 55.7 ± 0.8 | -6.3 ± 0.7 |
| C=C1C(C=O)=NCCC1C | 74.0 ± 2.1 | -3.3 ± 0.7 |

CCSSC#N

| product | barrier (kcal/mol) | reaction energy (kcal/mol) |
|---|---|---|
| CC=S.N=C=S | 42.0 ± 0.4 | 18.3 ± 0.4 |
| C#N.CC=S=S | 58.6 ± 0.4 | 28.8 ± 0.4 |
| C=C.N#CSS | 74.2 ± 0.4 | 29.3 ± 0.4 |

CC(=O)C(F)Br

| product | barrier (kcal/mol) | reaction energy (kcal/mol) |
|---|---|---|
| C/C(=C\F)OBr | 59.5 ± 2.0 | 46.0 ± 0.4 |
| C[C@]1(Br)O[C@H]1F | 64.8 ± 0.4 | 18.8 ± 0.4 |
| C/C(O)=C(\F)Br | 69.5 ± 0.4 | 11.6 ± 0.4 |
| CC(F)C(=O)Br | 71.1 ± 0.5 | -6.7 ± 0.4 |
| C=C(O)C(F)Br | 72.4 ± 0.4 | 10.6 ± 0.4 |
| C[C@]1(F)O[C@H]1Br | 77.1 ± 2.0 | 17.5 ± 0.4 |
| F.O=C1CC1Br | 83.5 ± 0.4 | 38.2 ± 0.4 |
| C=C=O.FCBr | 93.1 ± 0.4 | 27.4 ± 0.4 |
| C.O=C=C(F)Br | 95.7 ± 0.4 | 45.8 ± 0.4 |
| CC(Br)C(=O)F | 99.8 ± 0.4 | -15.1 ± 0.4 |

CN=C(F)F.NCC(O)N=O

| product | barrier (kcal/mol) | reaction energy (kcal/mol) |
|---|---|---|
| C/N=C(/F)NCC(O)N=O.F | 32.2 ± 0.8 | -6.7 ± 0.8 |
| CNC(F)(F)OC(CN)N=O | 44.6 ± 0.8 | -19.9 ± 0.8 |

CC(C#CO)(C=S)N=S

| product | barrier (kcal/mol) | reaction energy (kcal/mol) |
|---|---|---|
| CC(C=S)(C=C=O)N=S | 35.0 ± 2.1 | -31.9 ± 2.1 |
| CC(C#C[O-])(C=S)N=[SH+] | 35.0 ± 2.1 | 6.7 ± 2.1 |
| CC(=C=C(O)C=S)N=S | 35.3 ± 2.1 | -22.4 ± 2.1 |

CCC/C(C)=C(/C=N)CC

| product | barrier (kcal/mol) | reaction energy (kcal/mol) |
|---|---|---|
| C=C(CCC)/C(=C\N)CC | 45.1 ± 0.7 | 2.8 ± 0.7 |
| C#N.CC/C=C(/C)CCC | 101.5 ± 0.7 | 11.4 ± 0.7 |

COC1(CBr)CN=C1F

| product | barrier (kcal/mol) | reaction energy (kcal/mol) |
|---|---|---|
| C=N/C(F)=C(\CBr)OC | 32.2 ± 0.6 | -1.8 ± 0.6 |
| CO.FC1=NC/C1=C/Br | 73.6 ± 0.6 | 20.5 ± 0.6 |

PC1CO1

| product | barrier (kcal/mol) | reaction energy (kcal/mol) |
|---|---|---|
| OCC=P | 46.0 ± 0.3 | -13.2 ± 0.3 |
| O=CCP | 55.7 ± 2.0 | -26.2 ± 0.3 |

C=NSCC(F)Br

| product | barrier (kcal/mol) | reaction energy (kcal/mol) |
|---|---|---|
| C=N.FC(Br)C=S | 53.5 ± 0.5 | 20.9 ± 0.5 |
| Br.C=NS/C=C/F | 57.2 ± 0.5 | 23.3 ± 0.5 |
| C=C(F)Br.CN=S | 63.9 ± 0.5 | 43.4 ± 2.1 |
| C=NS/C=C/Br.F | 66.4 ± 0.5 | 14.7 ± 0.5 |
| C=NSC(Br)CF | 73.1 ± 0.5 | 2.7 ± 0.5 |